Calculated relative energies of isomers, kcal/mol (electronic energies, gas phase; best shapes found)

C=C/C(=N/N)C(C)(F)S < C=C[C@@]1(NN)S[C@]1(C)F < C=C=C(NN)C(C)(F)S
0.0, 3.8 ± 0.6, 20.9 ± 0.6

---

O/C=C1\C#CCC1 < OCC1=CCC#C1 < OCC1C#CC=C1 < OCC1=C=C=CC1
0.0, 7.1 ± 2.0, 7.8 ± 2.0, 18.1 ± 2.0